Easiest reactions found, calculated (gas phase, electronic energies; products apart; closed-shell steps only; ±0.6 kcal/mol)

reaction, reaction energy, barrier (kcal/mol)
CC(Cl)C(C)(C)CCl -> C=CC(C)(C)CCl.Cl | 20.7 | 55.8
CC(Cl)C(C)(C)CCl -> CC[C@](C)(Cl)[C@H](C)Cl | -0.4 | 68.9
CC(Cl)C(C)(C)CCl -> CC(CCl)C(C)(C)Cl | -0.2 | 71.6
CC(Cl)C(C)(C)CCl -> CC1(C)CCC1Cl.Cl | 20.3 | 88.1